Lowest calculated barriers found (gas phase, electronic energies; reactants and products apart; machine-learned potential)

reaction, barrier, reaction energy (kcal/mol)
N=C=CC#CNC(N)N(N)S>>N=C=C[C@H]1[C]N[C@H](N)N(N)S1,33 ± 1,-2 ± 1
N=C=CC#CNC(N)N(N)S>>N=C=CC#CNC(N)N([NH3+])[S-],33 ± 1,16 ± 1
N=C=CC#CNC(N)N(N)S>>N=C=CC=C=N.N=CN(N)S,49 ± 1,4 ± 1
C=C1CC=C1/C(F)=C/Br>>C=C=C(C=C)/C(F)=C/Br,41 ± 1,7 ± 1
C=C1CC=C1/C(F)=C/Br>>C=C1C=C/C1=C(\F)CBr,80 ± 1,1 ± 1
C=C1CC=C1/C(F)=C/Br>>CC1=CC=C1/C(F)=C/Br,85 ± 1,29 ± 1
C=C1CC=C1/C(F)=C/Br>>C#CC/C=C/C(F)=C/Br,109 ± 1,7 ± 1
N#CC(=O)/C(C=N)=C/NCN>>N#CC(=O)C(/C=N/CN)=C/N,8 ± 1,-1 ± 1
N#CC(=O)/C(C=N)=C/NCN>>N#C/C([O-])=C(C=N)/C=N/C[NH3+],57 ± 1,44 ± 1
N#CC(=O)/C(C=N)=C/NCN>>C#N.N#CC(O)=C=CNCN,63 ± 1,52 ± 1
N#CC(=O)/C(C=N)=C/NCN>>N=C1N=C/C(=C\NCN)C1=O,73 ± 1,5 ± 1
N#CC(=O)/C(C=N)=C/NCN>>N#CC(=O)C1(/C=N/CN)CN1,86 ± 2,32 ± 1
CN1C2CN21>>C=N/C=N\C,25 ± 2,-49 ± 1
CN1C2CN21>>CN1[C-]2C[NH+]21,49 ± 1,41 ± 1
CN1C2CN21>>C=[N+]1[N-]C1C,55 ± 2,-4 ± 1
CN1C2CN21>>C=NC1CN1,69 ± 1,-37 ± 1
CC1(CN)CS1.CC[SiH2]O>>CC[SiH](O)SC(C)(C)CN,51 ± 1,-45 ± 1
CN=C=C(C)[SiH2]S>>C[NH+]=C=C(C)[SiH2][S-],24 ± 1,20 ± 1
CN=C=C(C)[SiH2]S>>C[N+]#CC(C)[SiH2][S-],37 ± 1,11 ± 1
CN=C=C(C)[SiH2]S>>C=NC#CC.[SiH3]S,78 ± 1,47 ± 1